Computed barriers for different R in [R]C=CC=O with formic acid (addition) (gas phase, electronic energies; relative to separate molecules; lowest routes found; machine-learned potential, ±0.5 kcal/mol)

R = difluoromethyl: O=C/C=C/C(F)F.O=CO → O=C(O)C(/C=C\O)C(F)F

barrier, kcal/mol
O=C/C=C/C1CC1.O=CO → O=C(O)C(/C=C\O)C1CC1: 41.0
CC(C)(C)/C=C/C=O.O=CO → CC(C)(C)C(/C=C\O)C(=O)O: 43.2
CC#C/C=C/C=O.O=CO → CC#CC(/C=C\O)C(=O)O: 44.0
O=C/C=C/C(F)F.O=CO → O=C(O)C(/C=C\O)C(F)F: 44.4
O=C/C=C/C(F)(F)F.O=CO → O=C(O)C(/C=C\O)C(F)(F)F: 44.8